Isomers by computed energy, kJ/mol (electronic energies, gas phase; best shapes found; from a machine-learned potential, ±3 kJ/mol)

| isomer | energy |
|---|---|
| CC(C)=NC(C)SC=O | 0 |
| C=C(C)N1[C@H](C)S[C@H]1O | 65 |
| C=CSC(O)N=C(C)C | 71 |